Lowest calculated barriers found (gas phase, no zero-point energy; products apart; ±0.7 kcal/mol)

From CCC(N)=C=C1C(N)C1(C)C
→ CCC(N)C#CC(C)(C)C=N: reaction energy -16.9 kcal/mol   barrier 34.0 kcal/mol

From C=C=NC(O)(N=N)C(N)=O
→ C=C/N=C(\O)C(N)=O.N#N: reaction energy -63.7 kcal/mol   barrier 10.0 kcal/mol  (loss of nitrogen)
→ C=C/N=C(/O)C(N)=O.N#N: reaction energy -65.7 kcal/mol   barrier 15.9 kcal/mol  (loss of nitrogen)
→ C=C=N/C(O)=C(\N)O.N#N: reaction energy -30.6 kcal/mol   barrier 16.8 kcal/mol  (loss of nitrogen)
→ C=C=N/C(O)=C(/N)O.N#N: reaction energy -29.6 kcal/mol   barrier 17.5 kcal/mol  (loss of nitrogen)
→ N#CCN/N=C(\O)C(N)=O: reaction energy -39.3 kcal/mol   barrier 18.7 kcal/mol  ([3,3] sigmatropic shift)
→ C=C=[N+]=C=C(N)[O-].N#N.O: reaction energy +3.3 kcal/mol   barrier 33.2 kcal/mol